Easiest reactions found, calculated (electronic energies, gas phase; products apart; closed-shell steps only; from a machine-learned potential)

Start: C=C(CCN)SC(C)(C)F

| product | reaction energy (kcal/mol) | barrier (kcal/mol) | kind |
|---|---|---|---|
| C=C(C)F.CC(=S)CCN | 19.5 ± 0.7 | 50.3 ± 0.7 |  |
| C=CC(=C)SC(C)(C)F.N | 12.1 ± 0.7 | 63.1 ± 0.7 | loss of ammonia |
| C=C(C)SC(C)(C)F.C=N | 20.9 ± 0.7 | 103.3 ± 0.7 |  |

* * *

Start: C=CC([SiH3])=C=O

| product | reaction energy (kcal/mol) | barrier (kcal/mol) | kind |
|---|---|---|---|
| O=C1CC=C1[SiH3] | 8.1 ± 0.4 | 34.7 ± 0.4 | ring closure (ring of 4) |
| C=CC(=[SiH2])C=O | 21.9 ± 0.4 | 46.1 ± 0.5 | [1,3] hydrogen shift |
| O=C=C=CC[SiH3] | 21.1 ± 0.4 | 52.4 ± 0.4 | [1,3] shift of a group |
| C/C=C(\[SiH2-])C#[O+] | 41.1 ± 2.0 | 52.6 ± 0.5 | [1,4] hydrogen shift |

* * *

Start: C=C=C=C1NB1C(C)=O

| product | reaction energy (kcal/mol) | barrier (kcal/mol) | kind |
|---|---|---|---|
| C=CC#CNB1OC1=C | -29.7 ± 0.6 | 61.7 ± 0.6 |  |
| C=C=CC1=NB1C(C)=O | -18.0 ± 0.6 | 63.7 ± 0.6 | [1,3] hydrogen shift |
| C=CC#CN=BC(C)=O | -29.7 ± 0.6 | 65.3 ± 0.7 |  |
| C#CC#CNBC(C)=O | -18.5 ± 0.6 | 69.6 ± 0.6 |  |